Lowest calculated barriers found (gas phase, no zero-point energy; reactants and products apart; closed-shell steps only; from a machine-learned potential)

CN.O=C(COC(F)(F)F)OO
  CNC(O)(COC(F)(F)F)OO   ΔE -6.7 ± 0.8 kcal/mol; activation energy 24.8 ± 0.8 kcal/mol
  CNC(=O)COC(F)(F)F.OO   ΔE -8.0 ± 0.8 kcal/mol; activation energy 29.8 ± 0.8 kcal/mol
  CNCC(=O)OO.OC(F)(F)F   ΔE -10.9 ± 0.8 kcal/mol; activation energy 56.0 ± 0.8 kcal/mol

C=C(O)C(C)=S
  CC1(S)CC1=O   ΔE 24.1 ± 0.4 kcal/mol; activation energy 38.6 ± 0.4 kcal/mol
  CC1=C(O)CS1   ΔE 9.9 ± 0.4 kcal/mol; activation energy 38.8 ± 0.4 kcal/mol
  C=C(O)C(=C)S   ΔE 9.8 ± 0.4 kcal/mol; activation energy 63.0 ± 0.4 kcal/mol
  CC(=O)C(C)=S   ΔE -4.0 ± 0.4 kcal/mol; activation energy 65.6 ± 0.5 kcal/mol
  C#CC(C)=S.O   ΔE 37.0 ± 0.4 kcal/mol; activation energy 83.9 ± 0.5 kcal/mol

CNN1CNC(O)COC1
  CNN(CN)COCC=O   ΔE 10.4 ± 0.7 kcal/mol; activation energy 43.8 ± 0.7 kcal/mol
  CNN1CN=CCOC1.O   ΔE 15.1 ± 0.7 kcal/mol; activation energy 46.7 ± 0.7 kcal/mol
  CNN1CNC=COC1.O   ΔE 11.6 ± 0.7 kcal/mol; activation energy 65.2 ± 0.7 kcal/mol
  C=N.OC1COCNCN1   ΔE 0.3 ± 0.7 kcal/mol; activation energy 74.0 ± 0.7 kcal/mol
  CN1CC(O)NCN1CO   ΔE -2.8 ± 0.7 kcal/mol; activation energy 77.8 ± 0.7 kcal/mol
  CNN(C/N=C/O)COC   ΔE 9.8 ± 0.7 kcal/mol; activation energy 103.3 ± 0.7 kcal/mol

C=CC(C=O)Cc1cccs1
  O=CC1=CC[C@H]2C=CS[C@H]2C1   ΔE -5.9 ± 0.8 kcal/mol; activation energy 60.9 ± 0.8 kcal/mol
  C=C/C(=C\O)Cc1cccs1   ΔE 3.2 ± 0.8 kcal/mol; activation energy 72.6 ± 0.8 kcal/mol
  C=C[C@]1(C=O)C[C@]12C=CCS2   ΔE 24.7 ± 0.8 kcal/mol; activation energy 76.5 ± 0.8 kcal/mol

O.O=C(CC1CC1)OO
  O=C(O)CC1CC1.OO   ΔE 4.6 ± 0.4 kcal/mol; activation energy 42.5 ± 0.4 kcal/mol
  CCC(O)CC(=O)OO   ΔE -22.6 ± 0.4 kcal/mol; activation energy 84.2 ± 0.4 kcal/mol

CN(O)C(=O)Br.NC=C=C=C=O
  CN(O)C(=O)C(=C=C=O)C(N)Br   ΔE -36.2 ± 0.8 kcal/mol; activation energy 21.8 ± 0.9 kcal/mol
  CN(O)[C@]1(Br)OC(=O)C#C[C@H]1N   ΔE 9.4 ± 0.8 kcal/mol; activation energy 29.3 ± 0.9 kcal/mol
  CN(OC(=O)C#CCN)C(=O)Br   ΔE -35.8 ± 0.8 kcal/mol; activation energy 40.9 ± 0.8 kcal/mol
  CN(O/C(C#CO)=C\N)C(=O)Br   ΔE -12.0 ± 0.8 kcal/mol; activation energy 45.6 ± 0.8 kcal/mol

C=C1C=CC1=O.NC1CN=C1F
  N[C@H]1CN2CC3=C[C@H](C3=O)[C@]12F   ΔE 4.8 ± 0.9 kcal/mol; activation energy 34.4 ± 0.9 kcal/mol
  C[C@]1([C@@]2(F)N=C[C@@H]2N)C=CC1=O   ΔE -26.4 ± 0.8 kcal/mol; activation energy 40.0 ± 0.8 kcal/mol
  CC1=C[C@H]([C@H]2N=C(F)[C@@H]2N)C1=O   ΔE -31.8 ± 0.8 kcal/mol; activation energy 63.0 ± 2.2 kcal/mol

N=CC(F)(CO)CC=S
  N[C@H]1SC=C[C@@]1(F)CO   ΔE -16.9 ± 0.7 kcal/mol; activation energy 33.7 ± 0.7 kcal/mol
  N=C[C@]1(F)CO[C@@H](S)C1   ΔE -8.6 ± 0.6 kcal/mol; activation energy 36.9 ± 0.7 kcal/mol
  C=O.N/C=C(/F)CC=S   ΔE 23.9 ± 0.6 kcal/mol; activation energy 39.5 ± 0.7 kcal/mol
  N=CC(F)(/C=C/S)CO   ΔE -0.6 ± 0.6 kcal/mol; activation energy 63.9 ± 0.6 kcal/mol
  C=CS.N=C=C(F)CO   ΔE 42.9 ± 0.7 kcal/mol; activation energy 69.8 ± 0.7 kcal/mol